Calculated start, saddle point and product (electronic energies, gas phase; ±1 kcal/mol)

C=CC(c1ccc(C#N)cc1)S(C)=O → C/C=C\c1ccc(C#N)cc1.C=S=O

25
reactant, positions in Å
C -2.518 -0.755 -1.162
C -2.154 -1.119 0.066
C -0.748 -1.197 0.577
S -0.718 -0.801 2.392
C -1.380 0.868 2.330
O -1.783 -1.638 2.992
C 0.329 -0.440 -0.141
C 1.582 -1.034 -0.300
C 2.626 -0.356 -0.912
C 2.423 0.942 -1.375
C 3.496 1.654 -2.008
N 4.365 2.230 -2.513
C 1.177 1.551 -1.226
C 0.141 0.863 -0.613
H -1.800 -0.453 -1.911
H -3.560 -0.771 -1.449
H -2.899 -1.441 0.786
H -0.463 -2.251 0.631
H -1.575 1.129 3.368
H -2.308 0.873 1.762
H -0.643 1.546 1.907
H 1.742 -2.042 0.061
H 3.591 -0.825 -1.032
H 1.025 2.558 -1.588
H -0.823 1.339 -0.509

25
transition state, 37.8 kcal/mol above the reactant
C -2.751 -0.056 -0.193
C -2.066 -1.250 0.118
C -0.702 -1.407 0.227
S -0.789 -0.308 2.557
C -1.640 1.055 2.039
O -1.700 -1.184 3.323
C 0.398 -0.627 -0.357
C 1.637 -1.275 -0.472
C 2.745 -0.640 -1.006
C 2.639 0.683 -1.438
C 3.777 1.353 -1.995
N 4.696 1.895 -2.446
C 1.422 1.352 -1.320
C 0.319 0.708 -0.782
H -2.362 0.606 -0.955
H -3.833 -0.085 -0.148
H -2.650 -2.032 0.591
H -0.378 -2.367 0.612
H -2.481 1.312 2.674
H -2.321 0.638 0.929
H -0.997 1.872 1.728
H 1.725 -2.300 -0.137
H 3.688 -1.159 -1.090
H 1.345 2.380 -1.645
H -0.596 1.265 -0.683

25
product, 8.9 kcal/mol relative to the reactant
C -2.731 -0.574 -0.101
C -1.818 -1.598 0.487
C -0.488 -1.706 0.350
S -1.186 0.355 3.327
C -0.713 1.782 2.758
O -2.631 0.119 3.236
C 0.432 -0.831 -0.388
C 1.586 -1.397 -0.947
C 2.505 -0.627 -1.639
C 2.294 0.747 -1.772
C 3.242 1.559 -2.477
N 4.001 2.222 -3.047
C 1.161 1.333 -1.203
C 0.246 0.551 -0.518
H -2.276 -0.036 -0.928
H -3.640 -1.054 -0.462
H -2.297 -2.360 1.092
H -0.015 -2.567 0.811
H -1.403 2.508 2.349
H -3.040 0.143 0.664
H 0.350 1.976 2.806
H 1.752 -2.461 -0.841
H 3.385 -1.077 -2.074
H 1.011 2.399 -1.295
H -0.607 1.024 -0.056

Changing bonds at start, saddle and product (Å; atoms numbered as listed): C3–S4 1.86, 2.58, 3.69; C5–H20 1.09, 1.37, 3.53; C1–H20 3.35, 1.39, 1.09